Isomers by computed energy, kcal/mol (electronic energies, gas phase; best shapes found; machine-learned potential, ±0.7 kcal/mol)

| isomer | energy |
|---|---|
| FC(F)(F)OC(Br)CS | 0.0 |
| FC(F)(F)OCC(S)Br | 2.1 |
| FC(F)(F)OC[CH-][SH+]Br | 32.8 |

| isomer | energy |
|---|---|
| COc1ccc(C(Br)CS)cc1 | 0.0 |
| COC1=CC=C2[C@H](Br)CS[C@@H]2C1 | 13.6 |
| COC1=C[C@@H]2SC[C@@H](Br)[C@H]2C=C1 | 20.0 |